Easiest reactions found, calculated (gas phase, electronic energies; relative to separate molecules; ±0.6 kcal/mol)

From C=CC=C.SC1=CCC1

| product | reaction energy (kcal/mol) | barrier (kcal/mol) |
|---|---|---|
| S[C@@]12CC=CC[C@@H]1CC2 | -45.1 | 21.3 |
| C=C[C@@H](C)[C@H]1CCC1=S | -29.2 | 21.5 |
| C=CCCC1CCC1=S | -28.2 | 25.2 |
| C=C[C@@H](C)[C@H]1CC=C1S | -23.1 | 33.1 |
| C=C[C@@H](C)[C@@H]1CC=C1S | -23.1 | 35.5 |

From C1=CCC1.C=CC=C

| product | reaction energy (kcal/mol) | barrier (kcal/mol) |
|---|---|---|
| C1=CC[C@H]2CC[C@H]2C1 | -46.4 | 20.9 |
| C=C[C@@H](C)[C@@H]1C=CC1 | -22.5 | 36.6 |